Computed reactions, easiest found (gas phase, no zero-point energy; relative to separate molecules; from a machine-learned potential, ±3 kJ/mol)

reaction, barrier, reaction energy (kJ/mol)
C/N=C/CC(=O)O.C=P>>C=NC(CC(=O)O)PC  77  -105
C/N=C/CC(=O)O.C=P>>C/N=C/CC(=O)OCP  124  -51
C/N=C/CC(=O)O.C=P>>C=PC(CC(=O)O)NC  129  -74
C/N=C/CC(=O)O.C=P>>C/N=C/CC(=O)CPO  176  -112